Isomers by computed energy, kcal/mol (gas phase, electronic energies; best shapes found; ±0.7 kcal/mol)

CC1OCCC2=C1[SiH2]2 < CC1OCC=CC1=[SiH2] < CC1OCC=C=C1[SiH3]
0.0, 2.1, 24.6

CCC(=O)CCN(C#N)C=N < CC/C(=N\C#N)OCCC=N < CC/C(=C\CO)N(C#N)C=N < CCC1(N(C#N)C=N)CCO1
0.0, 6.7, 19.6, 22.1

C/C(=C/O)C(=N)C=O < CC(O)C(=O)C=C=N < CC(O)C(=C=N)C=O < C[C@@H]1O[C@@]12OC=C2N < C[C@H](O)[C@]12O[C@H]1C2=N
0.0, 7.6, 10.6, 48.0, 71.2

CC(=O)Nc1ccccc1 < C/C(O)=N\c1ccccc1 < C=C(O)Nc1ccccc1 < CC(=O)N=C1C=CCC=C1 < CC(=O)/N=C1\C=CC=CC1 < C[C@H]1N=C2C=CC=C[C@@H]2O1 < C=C([O-])/[NH+]=C1/C=CC=CC1 < C=C([O-])/[NH+]=C1\C=CC=CC1
0.0, 10.2, 25.2, 30.9, 33.7, 42.3, 63.5, 64.4